[4+2] cycloaddition, calculated barrier (gas phase, no zero-point energy; relative to separate molecules; ±3 kJ/mol)

barrier in kJ/mol
C=P.ClCCc1ccccc1 → ClCCC1=C[C@@H]2C=C[C@H]1CP2: 80
C=P.ClCCc1ccccc1 → ClCC[C@]12C=C[C@H](C=C1)CP2: 83
C#CC(=S)CC.NC#CPO → CCC1=C=CC(PO)=C(N)S1: 86
C=CC(C)Cl.C=CC=C → C[C@@H](Cl)[C@H]1CC=CCC1: 94
C=CC(=C)OC.C=CCCCl → COC1=CCCC(CCCl)C1: 107
PC#CCCl.S=C1CCC=N1 → PC1=C(CCl)SC2=NC1CC2: 117
C=CC(=C)C.ClCCc1cccs1 → CC1=CC[C@@H]2C=C(CCCl)S[C@@H]2C1: 129
C1=CCC=C1.ClCCc1ccncc1 → ClCCC1=CC=N[C@@H]2[C@H]1[C@H]1C=C[C@@H]2C1: 130
C=CC=C.CC(=O)OC(C)Cl → C[C@@H](Cl)O[C@]1(C)CC=CCO1: 151
CC(=O)OCCCl.c1cc[nH]c1 → C[C@@]1(OCCCl)O[C@@H]2C=C[C@H]1N2: 186